Isomers by computed energy, eV (electronic energies, gas phase; best shapes found; ±0.02 eV)

CCC(NN)C(=N)Cl < CC/C(NN)=C(/N)Cl < CCC(/C=N\Cl)NN
0.00, 0.29, 1.30